Substituent effects on [R]CN=C=S with chloride (substitution at carbon), calculated (gas phase, electronic energies; relative to the pair in contact; products in contact; lowest routes found; from a machine-learned potential)

R = methylsulfinyl: CS(=O)CN=C=S.[Cl-] → CS(=O)CCl.N#C[S-]

R,barrier / kcal/mol,reaction energy / kcal/mol
methylsulfonyl,33.4 ± 0.6,+7.8 ± 0.7
trifluoromethyl,29.8 ± 0.7,-0.1 ± 0.7
methoxy,16.3 ± 0.5,-1.4 ± 0.5
benzyl,25.9 ± 0.8,+1.4 ± 0.9
carbamoyl,34.4 ± 0.6,+3.8 ± 0.6
oxiranyl,24.9 ± 0.6,+1.2 ± 0.6
2-thienyl,25.4 ± 0.7,-1.1 ± 0.7
ethynyl,21.9 ± 0.5,-0.1 ± 0.5
H,21.3 ± 0.3,+0.6 ± 0.4
2-oxopropyl,25.9 ± 0.6,-0.2 ± 0.7
acetyl,22.2 ± 0.6,+2.8 ± 0.6
difluoromethyl,28.9 ± 0.6,-1.6 ± 0.6
isopropyl,26.8 ± 0.6,+0.1 ± 0.6
methylsulfinyl,31.6 ± 0.6,+4.4 ± 0.6
allyl,24.6 ± 0.6,-0.8 ± 0.6
cyclopropyl,27.9 ± 0.6,+1.9 ± 0.6
propynyl,21.8 ± 0.6,-1.6 ± 0.6
4-methoxyphenyl,24.0 ± 0.9,+1.1 ± 0.9
carboxy,18.5 ± 0.6,-0.9 ± 0.6
methyl,24.5 ± 0.4,-0.4 ± 0.5
acetoxy,22.8 ± 0.6,-2.4 ± 0.6
phenoxy,22.5 ± 0.8,-0.3 ± 0.9
bromo,29.6 ± 0.4,-0.3 ± 0.4